Calculated reactions, lowest barriers found (gas phase, electronic energies; products apart, ions in contact; closed-shell steps only)

product, barrier, reaction energy (kJ/mol)

From CC1=C(O)CC(=O)O1
CC(=O)C1(O)CC1=O	243 ± 1	164 ± 1  ([1,3] shift of a group)
CC(=O)/C(O)=C\C=O	259 ± 1	49 ± 1
Cc1oc(O)cc1O	317 ± 2	51 ± 1  ([1,3] hydrogen shift)
C=C=C(O)CC(=O)O	357 ± 1	94 ± 1

From C[O+](CCC(=O)O)[B-](F)(F)F
C=CC(=O)O.C[OH+][B-](F)(F)F	253 ± 3	80 ± 3
COB(F)F.O=C(O)CCF	261 ± 4	130 ± 3
C[O+](CC=C(O)O)[B-](F)(F)F	320 ± 3	86 ± 3  ([1,3] hydrogen shift)
C=C.COC(=O)O.FB(F)F	320 ± 3	121 ± 3
C[O+]([B-](F)(F)F)C1(O)CCO1	330 ± 4	117 ± 3
C[O+](CC=C=O)[B-](F)(F)F.O	335 ± 3	164 ± 3  (loss of water)
CC[O+](C)[B-](F)(F)F.O=C=O	340 ± 3	-18 ± 3  (loss of carbon dioxide)
OC1(O)CC[O+]([B-](F)(F)F)C1	353 ± 3	35 ± 3

From COCO[N+](=O)/C=C\C=O
C/[O+]=C\O.O=C/C=C\N=O	226 ± 3	-197 ± 9

From CC(=O)/C(C)=N\CN
CC1=NCNC1(C)O	107 ± 2	-54 ± 2